Calculated reactions, lowest barriers found (gas phase, electronic energies; relative to separate molecules; ±0.8 kcal/mol)

C=NC1C=NC1.CN/C(N)=C\P
→ C=N[C@@H]1CN[C@H]1[C@@H](P)/C(N)=N/C: barrier 15.4 kcal/mol, energy change -31.8 kcal/mol  (addition)
→ C=NC1CN(C(P)/C(N)=N/C)C1: barrier 32.6 kcal/mol, energy change -23.5 kcal/mol  (addition)